Calculated reactions and barriers (electronic energies, gas phase; relative to separate molecules; machine-learned potential, ±3 kJ/mol)

CC[CH2:1]/N=[N:2]/C.N[C:4]([SiH3])=[CH2:3] → CC/[CH:1]=N\[N:2](C)[C:4](N)([SiH3])[CH3:3] (addition): broken C1–H5; formed N2–C4, H5–C3; barrier 130 kJ/mol, energy change -60 kJ/mol

CCC/[N:1]=[N:2]/C.NC(=[CH2:3])[SiH3:4] → CCC[NH:1][N:2](C)[CH2:3]C(N)=[SiH2:4] (addition): broken Si4–H5; formed N1–H5, N2–C3; barrier 161 kJ/mol, energy change 51 kJ/mol

C/N=N/CC[CH3:1].N[C:3]([SiH3])=[CH2:2] → C/N=N/CC[CH2:1][CH2:2][CH:3](N)[SiH3] (addition): broken C1–H4; formed C1–C2, H4–C3; barrier 389 kJ/mol, energy change -63 kJ/mol